Calculated reaction path (gas phase, no zero-point energy; from a machine-learned potential, ±0.6 kcal/mol)

C/C=N/C(CC)NC → C=N.CC/C=N\CC

22
reactant, positions in Å
C 0.224 3.053 -1.203
C -0.124 1.646 -0.845
N 0.749 0.726 -0.866
C 0.406 -0.648 -0.471
C -1.052 -0.929 -0.128
C -1.282 -2.402 0.175
N 1.287 -1.070 0.606
C 1.091 -0.351 1.858
H -0.411 3.409 -2.015
H 1.267 3.117 -1.501
H 0.051 3.711 -0.349
H -1.165 1.462 -0.565
H 0.667 -1.262 -1.337
H -1.671 -0.627 -0.976
H -1.369 -0.320 0.720
H -2.336 -2.603 0.363
H -0.706 -2.713 1.045
H -0.965 -3.022 -0.663
H 2.237 -0.925 0.290
H 1.921 -0.583 2.524
H 0.178 -0.694 2.344
H 1.035 0.737 1.743

22
transition state, 43.9 kcal/mol above the reactant
C 0.596 2.955 -0.540
C 0.091 1.559 -0.232
N 0.576 0.592 -1.107
C 0.233 -0.702 -0.741
C -1.177 -1.077 -0.310
C -1.302 -2.554 0.035
N 1.212 -0.902 0.470
C 0.962 -0.285 1.619
H 0.186 3.304 -1.487
H 1.680 2.950 -0.625
H 0.305 3.658 0.240
H -0.997 1.553 -0.082
H 0.586 -1.418 -1.485
H -1.833 -0.824 -1.145
H -1.502 -0.465 0.530
H -2.330 -2.815 0.274
H -0.677 -2.812 0.889
H -0.985 -3.174 -0.804
H 2.147 -0.745 0.116
H 1.782 0.126 2.187
H 0.014 -0.456 2.104
H 0.466 1.244 0.842

22
product, 16.7 kcal/mol relative to the reactant
C 0.609 2.925 -0.593
C -0.117 1.613 -0.372
N 0.547 0.542 -1.108
C -0.033 -0.589 -1.154
C -1.339 -0.974 -0.515
C -1.540 -2.483 -0.515
N 1.552 -1.236 1.464
C 1.678 -0.573 2.540
H 0.614 3.178 -1.651
H 1.644 2.842 -0.265
H 0.132 3.736 -0.043
H -1.164 1.703 -0.682
H 0.483 -1.374 -1.706
H -2.155 -0.476 -1.049
H -1.360 -0.587 0.505
H -2.493 -2.753 -0.064
H -0.745 -2.968 0.047
H -1.527 -2.874 -1.532
H 1.932 -0.714 0.675
H 2.140 0.412 2.600
H 1.304 -1.000 3.466
H -0.128 1.362 0.695

Changing bonds at start, saddle and product (Å; atoms numbered as listed): C4–N7 1.45, 1.57, 3.13; C8–H22 1.10, 1.79, 3.23; C2–H22 2.98, 1.18, 1.10